Calculated reactions (gas phase, electronic energies; relative to separate molecules; closed-shell steps only)

# C=C=C(N)[C@H](S)[C@@H](N)CC

| product | barrier (eV) | kind |
|---|---|---|
| C=C[C@@]1(N)S[C@@H]1[C@@H](N)CC | 1.05 ± 0.03 |  |
| C=C[C@]1(N)S[C@@H]1[C@@H](N)CC | 1.25 ± 0.03 |  |
| C=C1[NH2+][C@@H](CC)[C@@H](S)[C-]1N | 1.68 ± 0.03 | ring closure (ring of 5) |
| C=[C-]/C([NH3+])=C(/S)C(N)CC | 3.12 ± 0.03 | [1,3] hydrogen shift |

# NC/C(O)=C(\CO)C(N)Cl

| product | barrier (eV) | kind |
|---|---|---|
| Cl.N/C=C(/CO)C(=O)CN | 0.43 ± 0.03 | loss of hydrogen chloride |
| N.NCC(=O)/C(=C/Cl)CO | 1.40 ± 0.03 | loss of ammonia |
| C=O.NC/C(O)=C/C(N)Cl | 2.96 ± 0.03 | loss of formaldehyde |
| N.N/C=C(O)/C(=C\Cl)CO | 3.19 ± 0.03 | loss of ammonia |
| CN.NC(Cl)C(=C=O)CO | 3.86 ± 0.03 | loss of methylamine |

# C=C[C@H](C)[C@@H](C)C=O

| product | barrier (eV) | kind |
|---|---|---|
| C/C=C/C.C=CC=O | 2.26 ± 0.02 |  |
| CC1=CCOCC1C | 2.83 ± 0.01 |  |
| C[C@H]1CCC(=O)[C@@H]1C | 2.84 ± 0.01 |  |
| C[C@H]1CCC[C@H]1C=O | 4.35 ± 0.01 |  |

# F/C=C\Br.[C-]#[N+]/N=C(\C)Cl

| product | barrier (eV) | kind |
|---|---|---|
| C[C@]1(Cl)[N-][N+]#C[C@H](Br)[C@@H]1F | 1.54 ± 0.03 | [4+2] cycloaddition |
| C[C@]1(Cl)[N-][N+]#C[C@@H](F)[C@H]1Br | 1.62 ± 0.03 | [4+2] cycloaddition |

# CC=C=N/N=C(\C)F

| product | barrier (eV) | kind |
|---|---|---|
| C=CC1=NN1C(C)F | 3.05 ± 0.02 |  |

# C[C@H]1N[C@@H](F)C1=O

| product | barrier (eV) | kind |
|---|---|---|
| CC1N=CC1=O.F | 2.10 ± 0.02 | loss of hydrogen fluoride |
| C[C@H]1N2[C@@H](F)[C@@]12O | 3.22 ± 0.02 |  |
| CC1[NH+]2[C-](F)C12O | 3.88 ± 0.02 |  |
| CC1=C(O)C(F)N1 | 3.95 ± 0.02 | [1,3] hydrogen shift |

# CNC(S)C=O

| product | barrier (eV) | kind |
|---|---|---|
| C[NH2+]C([S-])C=O | 1.36 ± 0.02 | [1,3] hydrogen shift |
| CN[C@H]1S[C@H]1O | 1.64 ± 0.02 |  |
| C/[NH+]=C/C=O.[SH-] | 1.94 ± 0.09 | dissociation |
| C=N.O/C=C/S | 2.77 ± 0.02 |  |
| S.[C-]#[O+].[CH]NC | 3.02 ± 0.02 |  |
| CN/C(S)=C/O | 3.19 ± 0.02 | [1,3] hydrogen shift |

# CC1=C[SiH]1Cl.N=c1ccos1

| product | barrier (eV) | kind |
|---|---|---|
| C[C@]12N/C(=C/C=O)S[C@H]1[Si@@H]2Cl | 0.46 ± 0.04 |  |
| C=C1[C@H]([C@]2(N)C=COS2)[Si@H]1Cl | 1.70 ± 0.04 | addition |
| C=C1[C@H]([C@@H]2COSC2=N)[Si@H]1Cl | 2.08 ± 0.03 | addition |
| C[C@]12NC3=C[C@H](OS3)[C@H]1[Si@@H]2Cl | 2.33 ± 0.03 | [4+2] cycloaddition |
| CC1=C[Si-](Cl)[O+]2CC1C(=N)S2 | 2.34 ± 0.03 |  |

# CC1=CC(S)=C=C1

| product | barrier (eV) | kind |
|---|---|---|
| CC1=CC(=S)C=C1 | 0.55 ± 0.09 | [1,3] hydrogen shift |

# C[C@](C=S)(CN)[C@]1(CCl)CO1

| product | barrier (eV) | kind |
|---|---|---|
| C[C@@]1(CN)[C@@H]2SCO[C@@]21CCl | 2.42 ± 0.03 |  |
| CC(C=S)(CN)/C(=C/Cl)CO | 2.93 ± 0.03 |  |
| CC(C=S)(CN)CC(=O)CCl | 3.03 ± 0.09 |  |

# CCNC(C)O.N#C/C=C/O

| product | barrier (eV) | kind |
|---|---|---|
| CCN([C@H](C)O)[C@H](O)C=C=N | 2.09 ± 0.03 | addition |
| C[C@H](O)NCC[C@@H](O)C=C=N | 3.80 ± 0.03 | addition |
| C[C@@H](N[C@H](C)O)C(=N)/C=C/O | 4.10 ± 0.03 | addition |

# CNCC(O)Cl.O=c1ooooo1

| product | barrier (eV) | kind |
|---|---|---|
| CNCC(Cl)OC1(O)OOOOO1 | 1.75 ± 0.04 | addition |
| CNCC(Cl)OC(=O)OOOOO | 1.93 ± 0.04 |  |